Lowest calculated barriers found (electronic energies, gas phase; products apart; ±0.6 kcal/mol)

From CC1=CN(C)N=CO1
  C#N.C/N=C/C(C)=O   ΔE -9 kcal/mol   barrier 37 kcal/mol  (retro-[4+2] cycloaddition)
  CC1=CN(C)N[C]O1   ΔE +34 kcal/mol   barrier 70 kcal/mol  ([1,2] hydrogen shift)
  C=N/C=C(/C)OC=N   ΔE -5 kcal/mol   barrier 75 kcal/mol
  C=C=CN(C)/N=C\O   ΔE +26 kcal/mol   barrier 77 kcal/mol
  C=C1OCN2C1N2C   ΔE +20 kcal/mol   barrier 96 kcal/mol